Lowest calculated barriers found (electronic energies, gas phase; reactants and products apart; closed-shell steps only)

**CC1=NBCC1=O**

| product | barrier (kJ/mol) | reaction energy (kJ/mol) | kind |
|---|---|---|---|
| C=C1OBN=C1C | 189 ± 2 | -109 ± 2 | [1,3] shift of a group |
| C=C1NBCC1=O | 271 ± 2 | -81 ± 2 | [1,3] hydrogen shift |
| O=C1CBN=CC1 | 298 ± 3 | 7 ± 2 |  |
| CC1=NBC=C1O | 307 ± 2 | 51 ± 2 | [1,3] hydrogen shift |
| CC#[N+]B/C=C/[O-] | 320 ± 9 | 109 ± 2 |  |
| CC1=C([O-])CB=[NH+]1 | 328 ± 9 | 174 ± 9 | [1,2] hydrogen shift |
| CC12N=[B-]1CC2=[OH+] | 386 ± 2 | 189 ± 2 |  |

* * *

**CC1[BH2-][NH+]=C(C=O)N1C**

| product | barrier (kJ/mol) | reaction energy (kJ/mol) | kind |
|---|---|---|---|
| CCBN/C(C=O)=N/C | 193 ± 3 | -38 ± 3 |  |
| CC1[BH-]2[NH2+]C2(C=O)N1C | 254 ± 3 | 101 ± 3 |  |
| C/C=[N+](/C)[BH2-][NH+]=C=C[O-] | 386 ± 3 | 138 ± 3 |  |

* * *

**C[C@H](Cl)[C@]1(C)OC=C1CO**

| product | barrier (kJ/mol) | reaction energy (kJ/mol) | kind |
|---|---|---|---|
| C/C(=C(/C=O)CO)C(C)Cl | 144 ± 3 | -71 ± 3 | ring opening |

* * *

**CC(/C=C\F)=C/F**

| product | barrier (kJ/mol) | reaction energy (kJ/mol) | kind |
|---|---|---|---|
| CC1=C[C@H](F)[C@H]1F | 256 ± 2 | 18 ± 2 | ring closure (ring of 4) |
| FC/C=C1\CC1F | 334 ± 9 | 106 ± 2 |  |

* * *

**O=NC1(N=O)ONC1Cl**

| product | barrier (kJ/mol) | reaction energy (kJ/mol) | kind |
|---|---|---|---|
| O=N/C(=N/O)O/N=C/Cl | 124 ± 9 | -111 ± 3 |  |
| O=N/C(=N/O)O/N=C\Cl | 136 ± 9 | -114 ± 3 |  |
| N=CCl.O=NC(=O)N=O | 155 ± 9 | -121 ± 9 | retro-[2+2] cycloaddition |

* * *

**C=C1NCP1.NOOCC=O**

| product | barrier (kJ/mol) | reaction energy (kJ/mol) | kind |
|---|---|---|---|
| NOOCC(O)CC1=NCP1 | 44 ± 3 | -112 ± 3 | addition |
| C=C1PCN1C(O)COON | 113 ± 3 | -75 ± 3 | addition |

* * *

**CC(C)[SiH]1NC1(C)C**

| product | barrier (kJ/mol) | reaction energy (kJ/mol) | kind |
|---|---|---|---|
| C[C-](C)/[NH+]=[SiH]/C(C)C | 182 ± 9 | 57 ± 2 | ring opening |
| C=C(C)[SiH](N)C(C)C | 213 ± 2 | -111 ± 2 |  |
| CC(C)N[Si@H]1C[C@H]1C | 297 ± 3 | -7 ± 2 |  |
| C.CC1=N[SiH]1C(C)C | 366 ± 9 | 67 ± 2 | loss of methane |

* * *

**[CH2+]/C(C)=C/C(C)C**

| product | barrier (kJ/mol) | reaction energy (kJ/mol) | kind |
|---|---|---|---|
| C=C(C)C[C+](C)C | 28 ± 1 | -16 ± 1 | [1,2] hydrogen shift |